Calculated reactions (gas phase, electronic energies; reactants and products apart; closed-shell steps only; machine-learned potential)

reactant: CC/C(C)=C/B[C:1]1(C)[CH2:2][CH2:3]1
product: CC/C(C)=C/B[CH:1](C)[CH:3]=[CH2:2]
bonds: broken C1-C2, C3-H4; formed C1-H4
barrier: 248 ± 9 kJ/mol
reaction energy: 0 ± 3 kJ/mol

reactant: CC/C(C)=C/B[C:1]1(C)[CH2:2][CH2:3]1
product: CC/C(C)=C/B/[C:1](C)=[CH:2]\[CH3:3]
bonds: broken C1-C3, C2-H4; formed C3-H4
barrier: 267 ± 9 kJ/mol
reaction energy: -26 ± 3 kJ/mol

reactant: CC1(B/C=[C:2](/[CH2:1]C)[CH3:3])CC1
product: CC1(BC=[C:2]=[CH:1]C)CC1.[CH4:3]
bonds: broken C1-H4, C2-C3; formed C3-H4
barrier: 453 ± 9 kJ/mol
reaction energy: +125 ± 3 kJ/mol


reactant: CCP(Cl)O[NH2:3].C[C:1]1=C([NH2:2])C1O
product: CCP(Cl)O[NH:3][C@@:1]1(C)[C-]([NH3+:2])[C@H]1O
bonds: broken N3-H4; formed C1-N3, N2-H4
barrier: 249 ± 4 kJ/mol
reaction energy: +79 ± 4 kJ/mol


reactant: N#[C:1][NH:2]C1=C[C@H:3]2[C@@H]1[S:4]2
product: N#[C:1][S:4]C1C(=[NH:2])C=[CH:3]1
bonds: broken C1-N2, C3-S4; formed C1-S4
barrier: 123 ± 2 kJ/mol
reaction energy: -74 ± 2 kJ/mol

reactant: N#CNC1=C[C@@H:1]2S[C@H:2]12
product: N#CNc1c[cH:1]s[cH:2]1
bonds: broken C1-C2
barrier: 163 ± 9 kJ/mol
reaction energy: -226 ± 2 kJ/mol

reactant: N#C[NH:1]C1=C[C@H:2]2[C@@H]1[S:3]2
product: N#C/[N:1]=C1/C=[CH:2]C1[SH:3]
bonds: broken N1-H4, C2-S3; formed S3-H4
barrier: 194 ± 2 kJ/mol
reaction energy: -66 ± 2 kJ/mol

reactant: N#CN[C:1]1=C[C@H:2]2[S:3][C@@H:4]12
product: N#CN[CH:1]1C=[CH:2][C:4]1=[S:3]
bonds: broken C2-S3, C4-H5; formed C1-H5
barrier: 200 ± 3 kJ/mol
reaction energy: -58 ± 2 kJ/mol

reactant: N#CNC1=C[C@@H:1]2[S:2][C@H:3]12
product: N#CNC1=C[CH2:1][C:3]1=[S:2]
bonds: broken C1-S2, C3-H4; formed C1-H4
barrier: 227 ± 3 kJ/mol
reaction energy: -81 ± 2 kJ/mol

reactant: N#CNC1=[CH:1][C@H:2]2[S:3][C@@H:4]12
product: N#CNC1=[CH:4][C:2](=[S:3])[CH2:1]1
bonds: broken C2-H5, S3-C4; formed C1-H5
barrier: 234 ± 9 kJ/mol
reaction energy: -89 ± 2 kJ/mol